Computed activation energies (electronic energies, gas phase; relative to the pair in contact; closed-shell steps only; ±0.8 kcal/mol)

C=[N+]([O-])[O-].OCc1ccncc1
1. C=O.Cc1ccncc1.O=N[O-]; activation energy 57 kcal/mol
2. CON=O.[O-]Cc1ccncc1; activation energy 70 kcal/mol

---

C=[N+]([O-])[O-].N=CCBr
1. N=CCC[N+](=O)[O-].[Br-]; activation energy 11 kcal/mol
2. C=[N+]([O-])OCC=N.[Br-]; activation energy 12 kcal/mol
3. C=C=N.C=[N+]([O-])O.[Br-]; activation energy 46 kcal/mol